Calculated reactions (gas phase, electronic energies; closed-shell steps only)

Reactions of CCC(C)(C)C(C)(O)NC

| product | barrier (eV) |
|---|---|
| C=C(NC)C(C)(C)CC.O | 2.02 ± 0.03 |
| C.CCC(C)(C)/C(O)=N\C | 3.82 ± 0.09 |

Reactions of C=C(OCN)C(C)(C)N

| product | barrier (eV) |
|---|---|
| C=N.CC(=O)C(C)(C)N | 1.61 ± 0.03 |
| C=C(C)C(=C)OCN.N | 3.27 ± 0.03 |
| CC1(C)NC1(C)OCN | 3.27 ± 0.03 |

Reactions of CB(C)CN

| product | barrier (eV) |
|---|---|
| C=[B-](C)C[NH3+] | 1.87 ± 0.02 |
| C=[NH+][BH-](C)C | 2.16 ± 0.02 |

Reactions of CC1=C(CS)NO1

| product | barrier (eV) |
|---|---|
| CC(=O)C(=N)CS | 0.82 ± 0.02 |
| C=C1NOC1=C.S | 2.25 ± 0.02 |

Reactions of CC(=N)C(=C=O)NO

| product | barrier (eV) |
|---|---|
| CC1=C(NO)C(=O)N1 | 1.33 ± 0.02 |
| CC(=N)C(=N)C(=O)O | 1.54 ± 0.03 |
| CC(=N)/C(C=O)=N\O | 2.59 ± 0.03 |
| CC(=N)C1NOC1=O | 3.06 ± 0.03 |

Reactions of O=C(F)C1(Br)CCC1

| product | barrier (eV) |
|---|---|
| Br.O=C(F)C1=CCC1 | 2.58 ± 0.03 |
| CC/C=C(/Br)C(=O)F | 3.14 ± 0.09 |
| O=C(F)[C@@H]1CC[C@@H]1Br | 3.25 ± 0.02 |
| FC1(Br)CCC1.[C-]#[O+] | 4.03 ± 0.02 |
| O=C1CCCC1(F)Br | 4.20 ± 0.02 |